Lowest calculated barriers found (electronic energies, gas phase; relative to separate molecules; products apart, ions in contact; closed-shell steps only; machine-learned potential)

Reactant: COC(=O)CCC(C)=O.NN
Product: COC(=O)CCC(C)(O)NN
Reaction energy: -10.4 ± 0.8 kcal/mol
Barrier: 29.4 ± 0.8 kcal/mol


Reactant: COC[S+](C)CCl
Product: C[O+](C)CSCCl
Reaction energy: +15.4 ± 0.5 kcal/mol
Barrier: 58.1 ± 0.5 kcal/mol

Reactant: COC[S+](C)CCl
Product: C=[S+]COC.CCl
Reaction energy: +24.9 ± 0.5 kcal/mol
Barrier: 62.4 ± 0.5 kcal/mol

Reactant: COC[S+](C)CCl
Product: C=O.C=[S+]C.CCl
Reaction energy: +21.9 ± 0.5 kcal/mol
Barrier: 78.5 ± 0.5 kcal/mol

Reactant: COC[S+](C)CCl
Product: CO[C][S+](C)CCl.[H][H]
Reaction energy: +70.9 ± 0.5 kcal/mol
Barrier: 88.3 ± 0.5 kcal/mol

Reactant: COC[S+](C)CCl
Product: C.C[S+](C=O)CCl
Reaction energy: +11.2 ± 0.5 kcal/mol
Barrier: 90.1 ± 0.6 kcal/mol


Reactant: O=CSB1NC(=O)OC1=C=S
Product: O=C1NB(OC=S)C(=C=S)O1
Reaction energy: -5.7 ± 0.8 kcal/mol
Barrier: 9.5 ± 0.8 kcal/mol

Reactant: O=CSB1NC(=O)OC1=C=S
Product: O=CSB1N=C(O)OC1=C=S
Reaction energy: +19.5 ± 0.8 kcal/mol
Barrier: 56.2 ± 0.8 kcal/mol

Reactant: O=CSB1NC(=O)OC1=C=S
Product: O=C=NB(SC=O)C(O)=C=S
Reaction energy: +13.2 ± 0.8 kcal/mol
Barrier: 83.2 ± 0.8 kcal/mol

Reactant: O=CSB1NC(=O)OC1=C=S
Product: O=CSB1C#CSOC(=O)N1
Reaction energy: +46.7 ± 0.8 kcal/mol
Barrier: 84.3 ± 0.8 kcal/mol


Reactant: CS(=O)(=O)c1ccc(OS(=O)(=O)O)o1
Product: CS(=O)(=O)C1=CCC(=O)O1.O=S(=O)=O
Reaction energy: +14.8 ± 1.0 kcal/mol
Barrier: 25.9 ± 1.0 kcal/mol

Reactant: CS(=O)(=O)c1ccc(OS(=O)(=O)O)o1
Product: C=S(=O)(O)c1ccc(OS(=O)(=O)O)o1
Reaction energy: +47.8 ± 1.0 kcal/mol
Barrier: 64.8 ± 1.0 kcal/mol


Reactant: CCC(P)=C=C1CC1
Product: CCC(=P)C=C1CC1
Reaction energy: -15.0 ± 0.6 kcal/mol
Barrier: 46.4 ± 0.6 kcal/mol

Reactant: CCC(P)=C=C1CC1
Product: CCC#CC(=P)CC
Reaction energy: -21.4 ± 0.6 kcal/mol
Barrier: 51.6 ± 2.1 kcal/mol

Reactant: CCC(P)=C=C1CC1
Product: CCC1=[PH]=C1C1CC1
Reaction energy: -13.3 ± 0.6 kcal/mol
Barrier: 53.8 ± 2.1 kcal/mol

Reactant: CCC(P)=C=C1CC1
Product: C=CC#CC(P)CC
Reaction energy: -15.1 ± 0.6 kcal/mol
Barrier: 100.7 ± 2.1 kcal/mol


Reactant: CCCOC(=O)COC
Product: C=CC.COCC(=O)O
Reaction energy: +15.6 ± 0.4 kcal/mol
Barrier: 54.2 ± 0.4 kcal/mol

Reactant: CCCOC(=O)COC
Product: CCCO.COC=C=O
Reaction energy: +50.6 ± 0.4 kcal/mol
Barrier: 78.5 ± 0.4 kcal/mol

Reactant: CCCOC(=O)COC
Product: C=O.CCC(=O)COC
Reaction energy: +30.0 ± 0.4 kcal/mol
Barrier: 93.6 ± 0.4 kcal/mol

Reactant: CCCOC(=O)COC
Product: CCCOCC(=O)OC
Reaction energy: -0.4 ± 0.4 kcal/mol
Barrier: 103.0 ± 0.4 kcal/mol